Computed reactions, easiest found (electronic energies, gas phase; products apart; ±0.6 kcal/mol)

C[C@H]1[C@H](N2C[C@@H]2P)[C@]1(C)CO

| product | barrier (kcal/mol) | reaction energy (kcal/mol) | kind |
|---|---|---|---|
| C=[N+]([CH-]P)[C@H]1[C@H](C)[C@@]1(C)CO | 48 | 16 | ring opening |
| C=O.C[C@H]1[C@@H](C)[C@@H]1N1C[C@@H]1P | 86 | 23 | loss of formaldehyde |

F/C(S)=N/C1(Cl)C=CN1

| product | barrier (kcal/mol) | reaction energy (kcal/mol) | kind |
|---|---|---|---|
| F/C([S-])=N/C1(Cl)C=C[NH2+]1 | 4 | 3 | [1,5] hydrogen shift |
| Cl.FC(=S)/N=C1/C=CN1 | 18 | 10 | loss of hydrogen chloride |
| N=C/C=C(Cl)\N=C(\F)S | 28 | -20 | ring opening |
| N=C/C=C(Cl)/N=C(/F)S | 31 | -20 | ring opening |
| Cl.F/C(S)=N/C1=NC=C1 | 35 | 33 | loss of hydrogen chloride |
| C=CN/C(Cl)=N/C(F)=S | 40 | -29 |  |
| F.S=C=NC1(Cl)C=CN1 | 45 | -1 | loss of hydrogen fluoride |